Computed activation energies (electronic energies, gas phase; relative to separate molecules; from a machine-learned potential, ±1.5 kJ/mol)

C1NO[SiH2]1.[SiH3]CC=S
1. [SiH3]C[CH-][S+]1CNO[SiH2]1; barrier 64 kJ/mol

C/C(O)=C/OC(C)(C)C
1. C=C(C)C.CC(O)C=O; barrier 191 kJ/mol
2. C/C(O)=C/O.C=C(C)C; barrier 270 kJ/mol
3. C=C=COC(C)(C)C.O; barrier 364 kJ/mol
4. C[C@H](O)[C@@H]1CC(C)(C)O1; barrier 441 kJ/mol